Loss of acetaldehyde, calculated barrier and reaction energy (electronic energies, gas phase; products apart; closed-shell steps only; ±0.6 kcal/mol)

barrier, reaction energy in kcal/mol
- CC(O)NC=C=CCl → CC=O.N=C/C=C/Cl: 28, -3
- C=COC(N)(S)CCN → CC=O.N=C(S)CCN: 32, -2
- C=C=C(N=C)C(C)O → C=NC#CC.CC=O: 47, 17
- C=COC(C)CCCS → C/C=C\CCS.CC=O: 48, 8
- CC(O)NC=C=CCl → CC=O.NC=C=CCl: 49, 16
- CCOC/N=C\F → C=NCF.CC=O: 49, 11
- C=C(C=S)C(=O)OCC → CC(=C=O)C=S.CC=O: 54, 21
- C=C=C(N=C)C(C)O → C=C=C=NC.CC=O: 58, 23
- CC(=O)OC/N=C/N(C)C → CC=O.CN(C)/C=N/C=O: 73, 19
- CCCC(OC)C(C)=O → CC/C=C/OC.CC=O: 82, 26